Isomers, calculated energies in kcal/mol (gas phase, no zero-point energy; best shapes found; from a machine-learned potential, ±0.8 kcal/mol)

isomer,energy
CSC1C(=O)OCSC1=C=O,0
CSC(C=O)C(=C=O)SC=O,9
CSC(=C=O)C(=C=O)SCO,19